Computed reactions, easiest found (gas phase, no zero-point energy; products apart; machine-learned potential, ±0.5 kcal/mol)

# CC(C)(C)C(O)S

| product | barrier (kcal/mol) | reaction energy (kcal/mol) | kind |
|---|---|---|---|
| CC(C)(C)C=S.O | 41 | 12 | loss of water |
| CC(C)(C)C=O.S | 46 | 11 | loss of hydrogen sulfide |
| CC(C)C.OC=S | 71 | 12 |  |
| CC(C)(C)C(O)=S.[H][H] | 72 | 18 | loss of hydrogen |
| CC(C)C.O=CS | 88 | 11 |  |